Loss of acetic acid: 4 computed examples (gas phase, electronic energies; products apart; closed-shell steps only; ±0.6 kcal/mol)

(barrier, reaction energy; kcal/mol)
CC(=O)OC1CC(=O)NC1=O → CC(=O)O.O=C1C=CC(=O)N1: 46.7, 14.4
CC(=O)C(C)NO → CC(=O)O.CC=N: 51.8, -35.1
CC(O)(O)C(N)(F)C#N → CC(=O)O.N=C=C(N)F: 52.4, 35.9
C/C(=C(/O)Cl)C(C)(O)O → C/C=C(/O)Cl.CC(=O)O: 71.1, 0.6